Sc1ccccc1 with 7 partners: lowest calculated barriers found (gas phase, no zero-point energy; relative to separate molecules; products apart, ions in contact; closed-shell steps only)

- vinyl alcohol → C[C@H](O)[C@@H]1C=CC=CC1=S (barrier 23 ± 1 kcal/mol, reaction energy -1 ± 1 kcal/mol)
- cyclopentadiene → S=C1C=CC=C[C@H]1[C@H]1C=CCC1 (barrier 25 ± 1 kcal/mol, reaction energy 3 ± 1 kcal/mol)
- boron trifluoride → F.FB(F)Sc1ccccc1 (barrier 32 ± 1 kcal/mol, reaction energy 28 ± 1 kcal/mol)
- isoprene → C=C(C)CCC1C=CC=CC1=S (barrier 33 ± 1 kcal/mol, reaction energy 2 ± 1 kcal/mol)
- nitric acid → O=[N+](O)O.[S-]c1ccccc1 (barrier 44 ± 2 kcal/mol, reaction energy 39 ± 2 kcal/mol)
- hydroxyborane → OB[C@H]1C=CC=C[C@@H]1S (barrier 38 ± 1 kcal/mol, reaction energy 1 ± 1 kcal/mol)
- formonitrile oxide → O/N=C\Sc1ccccc1 (barrier 14 ± 1 kcal/mol, reaction energy -34 ± 1 kcal/mol)